Computed reactions and barriers (gas phase, electronic energies; relative to separate molecules; products apart, ions in contact)

reactant: C=[CH:4]C(C)=[CH2:3].CC(=O)OC[C:1](F)=[O:2]
product: C=[C:4]=C(C)[CH2:3][C:1](F)(COC(C)=O)[OH:2]
bonds: broken C4-H5; formed C1-C3, O2-H5
reaction energy: 15 ± 4 kJ/mol
barrier: 195 ± 4 kJ/mol

---

reactant: CC(C=[CH2:4])=[CH2:3].C[C:2]#[C:1]CC(=O)F
product: CC1=C[CH2:4][C:2](C)=[C:1](CC(=O)F)[CH2:3]1
bonds: formed C1-C3, C2-C4
reaction energy: -246 ± 4 kJ/mol
barrier: 111 ± 4 kJ/mol

reactant: C=C[C:4](C)=[CH2:3].CC#C[CH2:1]C(F)=[O:2]
product: C=C[C:4](C)([O:2]/C(F)=[CH:1]/C#CC)[CH3:3]
bonds: broken C1-H5; formed O2-C4, H5-C3
reaction energy: 29 ± 4 kJ/mol
barrier: 157 ± 4 kJ/mol

---

reactant: C=[CH:4]C(C)=[CH2:3].FC(F)(F)OC[C:1](F)=[O:2]
product: C=[C:4]=C(C)[CH2:3][C:1](F)(COC(F)(F)F)[OH:2]
bonds: broken C4-H5; formed C1-C3, O2-H5
reaction energy: 15 ± 4 kJ/mol
barrier: 174 ± 4 kJ/mol

reactant: CC(C=[CH2:3])=[CH2:2].O=C(F)[CH2:1]OC(F)(F)F
product: C/C(=C/[CH3:3])[CH2:2][CH:1](OC(F)(F)F)C(=O)F
bonds: broken C1-H4; formed C1-C2, H4-C3
reaction energy: -102 ± 4 kJ/mol
barrier: 203 ± 9 kJ/mol

reactant: C=C[C:4](C)=[CH2:3].FC([CH2:1]OC(F)(F)F)=[O:2]
product: C=C[CH:4](C)[CH2:3][O:2]/C(F)=[CH:1]/OC(F)(F)F
bonds: broken C1-H5; formed O2-C3, H5-C4
reaction energy: 59 ± 4 kJ/mol
barrier: 218 ± 4 kJ/mol

reactant: C[C:4](=[CH2:3])[CH:5]=[CH2:6].FC(F)(F)OC[C:1](F)=[O:2]
product: C[C@:4]12[CH2:3][O:2][C@:1](F)(COC(F)(F)F)[C@H:5]1[CH2:6]2
bonds: formed C1-C5, O2-C3, C4-C6
reaction energy: -49 ± 4 kJ/mol
barrier: 272 ± 4 kJ/mol

reactant: C=C[C:3](C)=[CH2:2].O=C(F)[CH2:1]OC(F)(F)F
product: C=C[C@@H:3](C)[CH2:2][C@H:1](OC(F)(F)F)C(=O)F
bonds: broken C1-H4; formed C1-C2, H4-C3
reaction energy: -85 ± 4 kJ/mol
barrier: 321 ± 4 kJ/mol

---

reactant: CC(C=[CH2:4])=[CH2:3].O=C(F)C[c:1]1scc[cH:2]1
product: CC1=C[CH2:4][C@@:1]2(CC(=O)F)SC=C[C@H:2]2[CH2:3]1
bonds: formed C1-C4, C2-C3
reaction energy: -94 ± 4 kJ/mol
barrier: 131 ± 4 kJ/mol

reactant: CC(C=[CH2:4])=[CH2:3].O=C(F)C[c:1]1scc[cH:2]1
product: CC1=C[CH2:4][C@@H:2]2C=CS[C@:1]2(CC(=O)F)[CH2:3]1
bonds: formed C1-C3, C2-C4
reaction energy: -96 ± 4 kJ/mol
barrier: 132 ± 4 kJ/mol

reactant: CC(C=[CH2:4])=[CH2:3].F[C:1](Cc1cccs1)=[O:2]
product: CC1=C[CH2:4][C:1](F)(Cc2cccs2)[O:2][CH2:3]1
bonds: formed C1-C4, O2-C3
reaction energy: -79 ± 4 kJ/mol
barrier: 139 ± 4 kJ/mol

reactant: C=[CH:4]C(C)=[CH2:3].F[C:1](Cc1cccs1)=[O:2]
product: C=[C:4]=C(C)[CH2:3][C:1](F)(Cc1cccs1)[OH:2]
bonds: broken C4-H5; formed C1-C3, O2-H5
reaction energy: 15 ± 4 kJ/mol
barrier: 174 ± 4 kJ/mol

---

reactant: C[SH:3].O=C(O)C[C:1](F)=[O:2]
product: C[S:3][C:1](F)(CC(=O)O)[OH:2]
bonds: broken S3-H4; formed C1-S3, O2-H4
reaction energy: -22 ± 3 kJ/mol
barrier: 157 ± 3 kJ/mol

---

reactant: C[SH:3].O=[C:1](CO)[F:2]
product: C[S:3][C:1](=O)CO.[FH:2]
bonds: broken C1-F2, S3-H4; formed C1-S3, F2-H4
reaction energy: -24 ± 2 kJ/mol
barrier: 141 ± 2 kJ/mol

reactant: C[SH:3].OC[C:1](F)=[O:2]
product: C[S:3][C:1](F)(CO)[OH:2]
bonds: broken S3-H4; formed C1-S3, O2-H4
reaction energy: -22 ± 2 kJ/mol
barrier: 164 ± 2 kJ/mol

---

reactant: C[SH:3].OCC[C:1](F)=[O:2]
product: C[S:3][C:1](F)(CCO)[OH:2]
bonds: broken S3-H4; formed C1-S3, O2-H4
reaction energy: -4 ± 2 kJ/mol
barrier: 178 ± 2 kJ/mol

reactant: O=[C:1](CCO)[F:2].S[CH3:3]
product: O=[C:1](CCO)[CH2:3]S.[FH:2]
bonds: broken C1-F2, C3-H4; formed C1-C3, F2-H4
reaction energy: 12 ± 2 kJ/mol
barrier: 281 ± 2 kJ/mol

reactant: C[SH:3].O=[C:2](F)[CH2:1]CO
product: C[S:3][C:2](=O)F.OC[CH3:1]
bonds: broken C1-C2, S3-H4; formed C1-H4, C2-S3
reaction energy: 1 ± 2 kJ/mol
barrier: 347 ± 2 kJ/mol

---

reactant: C[SH:3].O=[N+]([O-])C[C:1](F)=[O:2]
product: C[S:3][C:1](F)(C[N+](=O)[O-])[OH:2]
bonds: broken S3-H4; formed C1-S3, O2-H4
reaction energy: -41 ± 3 kJ/mol
barrier: 142 ± 3 kJ/mol

reactant: C[SH:3].O=C(F)C[N+:1](=O)[O-:2]
product: C[S:3][N+:1]([O-])(CC(=O)F)[OH:2]
bonds: broken S3-H4; formed N1-S3, O2-H4
reaction energy: 56 ± 3 kJ/mol
barrier: 162 ± 3 kJ/mol

reactant: C[SH:3].O=C(F)C[N+:1](=O)[O-:2]
product: C[SH:3]=[O:2].O=C(F)C[N:1]=O
bonds: broken N1-O2; formed O2-S3
reaction energy: 66 ± 3 kJ/mol
barrier: 192 ± 3 kJ/mol

reactant: O=C(F)C[N+](=O)[O-:1].S[CH3:2]
product: O=C(F)CN([O-])[OH:1].[SH+]=[CH2:2]
bonds: broken C2-H3; formed O1-H3
reaction energy: 205 ± 9 kJ/mol
barrier: 212 ± 9 kJ/mol

reactant: O=C(F)C[N+](=O)[O-:1].[CH3:2][SH:3]
product: O=C(F)C[N+](=O)[O:1][CH3:2].[SH-:3]
bonds: broken C2-S3; formed O1-C2
reaction energy: 213 ± 9 kJ/mol
barrier: 276 ± 9 kJ/mol

---

reactant: C[C:1](NCC(=O)F)=[O:2].C[SH:3]
product: C[C:1](NCC(=O)F)([OH:2])[S:3]C
bonds: broken S3-H4; formed C1-S3, O2-H4
reaction energy: 22 ± 3 kJ/mol
barrier: 141 ± 3 kJ/mol

reactant: CC(=O)NC[C:1](=O)[F:2].C[SH:3]
product: CC(=O)NC[C:1](=O)[S:3]C.[FH:2]
bonds: broken C1-F2, S3-H4; formed C1-S3, F2-H4
reaction energy: -23 ± 3 kJ/mol
barrier: 151 ± 3 kJ/mol

reactant: CC(=O)NC[C:1](F)=[O:2].C[SH:3]
product: CC(=O)NC[C:1](F)([OH:2])[S:3]C
bonds: broken S3-H4; formed C1-S3, O2-H4
reaction energy: -20 ± 3 kJ/mol
barrier: 170 ± 3 kJ/mol

---

reactant: C[SH:3].O=C(O)CC[C:1](=O)[F:2]
product: C[S:3][C:1](=O)CCC(=O)O.[FH:2]
bonds: broken C1-F2, S3-H4; formed C1-S3, F2-H4
reaction energy: -19 ± 3 kJ/mol
barrier: 146 ± 3 kJ/mol

reactant: C[SH:3].O=C(O)CC[C:1](F)=[O:2]
product: C[S:3][C:1](F)(CCC(=O)O)[OH:2]
bonds: broken S3-H4; formed C1-S3, O2-H4
reaction energy: -14 ± 3 kJ/mol
barrier: 180 ± 3 kJ/mol

---

reactant: C#CC[C:1](F)=[O:2].C[SH:3]
product: C#CC[C:1](F)([OH:2])[S:3]C
bonds: broken S3-H4; formed C1-S3, O2-H4
reaction energy: -20 ± 2 kJ/mol
barrier: 161 ± 2 kJ/mol

reactant: C[SH:3].O=C(F)C[C:1]#[CH:2]
product: C[S:3][C:1](CC(=O)F)=[CH2:2]
bonds: broken S3-H4; formed C1-S3, C2-H4
reaction energy: -165 ± 2 kJ/mol
barrier: 177 ± 2 kJ/mol

---

reactant: C[SH:3].O=[C:1](CBr)[F:2]
product: C[S:3][C:1](=O)CBr.[FH:2]
bonds: broken C1-F2, S3-H4; formed C1-S3, F2-H4
reaction energy: -28 ± 2 kJ/mol
barrier: 130 ± 2 kJ/mol

reactant: C[SH:3].F[C:1](CBr)=[O:2]
product: C[S:3][C:1](F)(CBr)[OH:2]
bonds: broken S3-H4; formed C1-S3, O2-H4
reaction energy: -24 ± 2 kJ/mol
barrier: 154 ± 2 kJ/mol

reactant: O=[C:1](CBr)[F:2].S[CH3:3]
product: O=[C:1](CBr)[CH2:3]S.[FH:2]
bonds: broken C1-F2, C3-H4; formed C1-C3, F2-H4
reaction energy: -1 ± 2 kJ/mol
barrier: 289 ± 2 kJ/mol

reactant: F[C:1](CBr)=[O:2].S[CH3:3]
product: F[C:1](CBr)([OH:2])[CH2:3]S
bonds: broken C3-H4; formed C1-C3, O2-H4
reaction energy: -53 ± 2 kJ/mol
barrier: 319 ± 2 kJ/mol